Calculated reaction energies (gas phase, electronic energies; products apart; closed-shell steps only; ±0.017 eV)

Start: C=CC(C)C#COCC
* C=C.C=CC(C)C=C=O, ΔE = -0.48 eV
* CCO[C][C@@]12C[C@H]1[C@H]2C, ΔE = 1.77 eV
* C=C/C(C)=C\[C]OCC, ΔE = 0.57 eV
* C=C.C=CC(C)C#CO, ΔE = 0.85 eV
* C#C.CC=C=COCC, ΔE = 1.31 eV

---

Start: CC1=CC([SiH3])CC1
* CC1=CCC=C1.[SiH4], ΔE = 1.10 eV
* C[C@@H]1[C@@H]2C[C@H]([SiH3])[C@H]12, ΔE = 1.53 eV
* C[C@@H]1C=C[C@@H]([SiH3])C1, ΔE = 0.10 eV